Loss of hydrogen cyanide, calculated (gas phase, no zero-point energy; closed-shell steps only; ±0.5 kcal/mol)

(barrier; kcal/mol)
- C#CNN=C → C#N.C=C=N: 30.8
- C/C=N/C(C)(O)C#N → C#N.C/C=N/C(C)=O: 47.5
- C=NC(O)C=C=O → C#N.O=C/C=C/O: 49.8
- N#CC/C=C\O → C#N.C=CC=O: 54.0
- C#CC(C)CCC=N → C#CC(C)CC.C#N: 101.2